Loss of hydrogen: 10 computed examples (electronic energies, gas phase; products apart; closed-shell steps only; machine-learned potential)

barrier, reaction energy in kcal/mol
C[BH2-]/[O+]=C(/F)CN → CBO/C(F)=C\N.[H][H]: 33.7 ± 0.5, 3.7 ± 0.5
CO[C@H]([SiH3])C[C@@H](C)O → CO[C@H]1C[C@@H](C)O[SiH2]1.[H][H]: 42.1 ± 0.6, -9.8 ± 0.6
C=C(BC)CC → C=C1CCB1C.[H][H]: 52.1 ± 0.4, 36.1 ± 0.4
N/C=C1/CCOC1 → N=CC1=COCC1.[H][H]: 57.6 ± 0.5, 24.4 ± 0.5
O=C[Si@H](S)[C@@H](O)Cl → O=C[Si@@]1(S)O[C@H]1Cl.[H][H]: 61.6 ± 0.5, 21.1 ± 0.5
C[SiH2][SiH](O)C(C)(C)C → C[Si@H]1O[Si@@H]1C(C)(C)C.[H][H]: 67.0 ± 0.6, 24.3 ± 0.6
CC(C)=CNC(N)(N)Cl → C=C(C)/C=N/C(N)(N)Cl.[H][H]: 67.9 ± 0.7, 30.5 ± 0.6
[SiH3]C1CO1 → [H][H].[SiH2]=C1CO1: 91.0 ± 0.3, 58.8 ± 0.3
OC1CO1 → O=C1CO1.[H][H]: 91.2 ± 0.2, 22.8 ± 0.2
OCCC1CO1 → O=CCC1CO1.[H][H]: 93.8 ± 0.3, 26.6 ± 0.2